Loss of formaldehyde, calculated (gas phase, electronic energies; products apart; closed-shell steps only; machine-learned potential)

reaction energy in kcal/mol
O=CC(F)CO>>C=O.O/C=C/F  32.5 ± 0.4
O=[N+]([O-])COS(=O)(=O)c1ccccc1>>C=O.O=NOC1C=CC=CC1=S(=O)=O  66.1 ± 1.0
C[C@@H]1C[C@@H]1OCO>>C=O.C[C@@H]1C[C@@H]1O  17.6 ± 0.3
COS(=O)(=O)c1cccc(C2CC2)c1>>C=O.O=S(=O)=C1C=C(C2CC2)C=CC1  66.9 ± 1.0